Lowest calculated barriers found (electronic energies, gas phase; products apart; closed-shell steps only; from a machine-learned potential)

CC1(C=O)OC1=O
→ CC(=O)C=O.[C-]#[O+]: barrier 30.2 ± 0.3 kcal/mol, energy change -12.6 ± 0.3 kcal/mol  (retro-[2+1] cycloaddition)
→ Cc1coc(=O)o1: barrier 38.1 ± 0.3 kcal/mol, energy change -30.9 ± 0.3 kcal/mol  ([1,3] shift of a group)
→ C=C(C=O)C(=O)O: barrier 49.4 ± 0.3 kcal/mol, energy change -27.8 ± 0.3 kcal/mol

* * *

C=NC(N)C#COC
→ C#N.COC=C=CN: barrier 34.3 ± 0.6 kcal/mol, energy change -9.2 ± 0.6 kcal/mol  (loss of hydrogen cyanide)
→ C=N/C(N)=C\[C]OC: barrier 55.0 ± 0.6 kcal/mol, energy change -0.7 ± 0.6 kcal/mol  ([1,2] hydrogen shift)
→ C#COC.C=NC=N: barrier 68.5 ± 0.6 kcal/mol, energy change +17.2 ± 0.6 kcal/mol

* * *

N/N=C1\N=NO1
→ N#N.NN=C=O: barrier 12.2 ± 0.4 kcal/mol, energy change -91.0 ± 0.4 kcal/mol  (retro-[2+2] cycloaddition)
→ NN=C=NN=O: barrier 26.1 ± 0.4 kcal/mol, energy change +7.5 ± 0.4 kcal/mol  (ring opening)
→ N=N[C-]1[NH+]=NO1: barrier 53.3 ± 0.6 kcal/mol, energy change +23.4 ± 0.5 kcal/mol  ([1,4] hydrogen shift)

* * *

CCC(C#N)(CC)C1(O)CC1
→ CCC(=C=N)CC.O=C1CC1: barrier 66.6 ± 0.8 kcal/mol, energy change +54.2 ± 0.8 kcal/mol
→ CCC(=O)C(C#N)(CC)CC: barrier 68.3 ± 0.8 kcal/mol, energy change -21.7 ± 0.8 kcal/mol
→ C=C.CCC(=C=N)C1(O)CC1: barrier 71.0 ± 0.8 kcal/mol, energy change +52.8 ± 0.8 kcal/mol  (loss of ethylene)
→ CCC1(CC)C(=N)OC12CC2: barrier 81.0 ± 0.8 kcal/mol, energy change +13.4 ± 0.8 kcal/mol
→ CCC(C#N)(CC)C1=CC1.O: barrier 83.8 ± 0.8 kcal/mol, energy change +37.9 ± 0.8 kcal/mol  (loss of water)
→ CCC(=C=N)CC.OC1=CC1: barrier 87.0 ± 0.8 kcal/mol, energy change +76.5 ± 0.8 kcal/mol
→ CCC(C#N)CC.O=C1CC1: barrier 97.1 ± 0.8 kcal/mol, energy change +26.8 ± 0.8 kcal/mol

* * *

CC1(F)NCC/C1=C(\F)S
→ CC1=C(C(F)=S)CCN1.F: barrier 14.1 ± 0.7 kcal/mol, energy change -2.7 ± 0.7 kcal/mol  (loss of hydrogen fluoride)
→ CC1=NCC/C1=C(\F)S.F: barrier 34.3 ± 0.7 kcal/mol, energy change +8.2 ± 0.7 kcal/mol  (loss of hydrogen fluoride)
→ CC1(F)NCCC1=C=S.F: barrier 48.6 ± 0.7 kcal/mol, energy change +11.1 ± 0.7 kcal/mol  (loss of hydrogen fluoride)
→ C.FC(=S)C1=C(F)NCC1: barrier 65.1 ± 0.7 kcal/mol, energy change +10.2 ± 0.7 kcal/mol  (loss of methane)
→ C=C(F)/C(CCN)=C(/F)S: barrier 75.1 ± 0.7 kcal/mol, energy change +23.1 ± 0.7 kcal/mol

* * *

C/C(O)=C(C)/C(C)=C(/N)F
→ CC(=O)/C(C)=C(/C)C(N)F: barrier 32.3 ± 0.7 kcal/mol, energy change -9.9 ± 0.7 kcal/mol  ([1,5] hydrogen shift)
→ CC(=C=N)/C(C)=C(/C)O.F: barrier 42.9 ± 0.7 kcal/mol, energy change +19.1 ± 0.7 kcal/mol  (loss of hydrogen fluoride)
→ CC1=C(C)[C@](N)(F)[C@@]1(C)O: barrier 49.8 ± 0.7 kcal/mol, energy change -2.5 ± 0.7 kcal/mol  (ring closure (ring of 4))

* * *

CC(C=N)COC(O)=S
→ CC(C=N)COC(=O)S: barrier 31.9 ± 0.6 kcal/mol, energy change -4.7 ± 0.6 kcal/mol  ([1,3] hydrogen shift)
→ CC(C=N)CO.O=C=S: barrier 45.1 ± 0.6 kcal/mol, energy change -7.0 ± 0.6 kcal/mol
→ CC1CNSC(=O)OC1: barrier 67.4 ± 0.6 kcal/mol, energy change -1.7 ± 0.6 kcal/mol
→ N=C[C@H]1CO[C@](O)(S)C1: barrier 79.1 ± 0.7 kcal/mol, energy change +5.2 ± 0.6 kcal/mol
→ C#N.CCCOC(=O)S: barrier 83.5 ± 0.7 kcal/mol, energy change +3.7 ± 0.6 kcal/mol  (loss of hydrogen cyanide)
→ C#N.CCCOC(O)=S: barrier 102.2 ± 0.7 kcal/mol, energy change +9.0 ± 0.6 kcal/mol  (loss of hydrogen cyanide)

* * *

C#CC[Si](C)(C)Cl
→ C=C=C[Si](C)(C)Cl: barrier 45.4 ± 0.5 kcal/mol, energy change -2.1 ± 0.5 kcal/mol  ([1,3] shift of a group)
→ C=C=C.C=[Si](C)Cl: barrier 65.3 ± 0.5 kcal/mol, energy change +59.7 ± 0.5 kcal/mol